Easiest calculated reactions found for O=C=O, by partner (electronic energies, gas phase; relative to separate molecules)

| partner | products | barrier (kJ/mol) | reaction energy (kJ/mol) |
|---|---|---|---|
| formaldehyde oxide | O=C1OCOO1 | 30 ± 1 | -132 ± 1 |
| methylborane | CBOC=O | 58 ± 2 | -110 ± 1 |
| phosphoric acid | O=C(O)OP(=O)(O)O | 81 ± 2 | 36 ± 2 |
| acetic acid | CC(=O)OC(=O)O | 86 ± 1 | 51 ± 1 |
| formic acid | O=COC(=O)O | 95 ± 1 | 58 ± 1 |
| N,N-dimethylvinylamine | CN(C)C1CC(=O)O1 | 98 ± 2 | 44 ± 2 |
| vinyl alcohol | O=CCC(=O)O | 113 ± 1 | -5 ± 1 |
| formonitrile oxide | O=c1ocno1 | 146 ± 2 | -72 ± 2 |
| boron trifluoride | O=C(F)OB(F)F | 150 ± 2 | 99 ± 2 |
| phenol | O=C(O)C1C=CC=CC1=O | 159 ± 2 | 100 ± 2 |
| methyl vinyl ether | COC1CC(=O)O1 | 167 ± 1 | 37 ± 1 |
| hydrazoic acid | O=c1[nH]nno1 | 167 ± 2 | 92 ± 2 |
| ethanol | CCOC(=O)O | 178 ± 1 | -5 ± 1 |
| methanethiol | CSC(=O)O | 193 ± 1 | 13 ± 2 |
| 1,3-butadiene | O=C1CC=CCO1 | 195 ± 1 | 11 ± 1 |
| water | O=C(O)O | 206 ± 1 | 12 ± 1 |